Loss of formaldehyde, calculated reaction energy (gas phase, no zero-point energy; products apart; closed-shell steps only)

reaction energy in kcal/mol
C=CCCC(=O)SCO>>C=CCCC(O)=S.C=O  24.4 ± 0.6
C=CC(=C)C(C)(C)CO>>C=CC(C)=C(C)C.C=O  16.8 ± 0.4
C=C(OCO)N(C)OC>>C=C(O)N(C)OC.C=O  13.4 ± 0.6
CC/C=C/C(CO)CO>>C=O.CCC/C=C/CO  20.8 ± 0.4
C=C(C)CC(=O)SCO>>C=C(C)CC(=O)S.C=O  22.2 ± 0.6
COP(=O)(OC)OCBr>>C=O.COP(=O)(Br)OC  22.4 ± 0.6
CC#C/C(CO)=C(/C)N>>C=O.CC#C/C=C(/C)N  18.3 ± 0.6
CSC(=O)CCCO>>C=O.CCC(=O)SC  19.2 ± 0.6
CC(=O)SCCO>>C=O.CSC(C)=O  20.0 ± 0.5
O=C(CCCO)SCC(F)F>>C=O.CCC(=O)SCC(F)F  18.3 ± 0.8
COP(=O)(OC)OCCCO>>C=O.CCOP(=O)(OC)OC  23.5 ± 0.8
CSC(=O)CO>>C=O.CSC=O  24.8 ± 0.4
O=C(CO)SCC1CO1>>C=O.O=CSCC1CO1  24.8 ± 0.6
CCCOP(=O)(OC)OC>>C=O.CCCO[PH](=O)OC  45.4 ± 0.7
COc1ccc(CSC(=O)CF)cc1>>C=O.O=C(CF)SCc1ccccc1  13.7 ± 1.0